Easiest reactions found, calculated (gas phase, electronic energies; products apart; closed-shell steps only; ±0.6 kcal/mol)

N#Cc1ccc(C2CCC(=O)N2)cc1
* N#Cc1ccc(C2CCC(O)=N2)cc1, Ea = 53.1 kcal/mol, ΔE = 10.9 kcal/mol  ([1,3] hydrogen shift)

---

Nc1ccc(C2CCC(=O)N2)cc1
* N=C1C=CC(C2CCC(=O)N2)=CC1, Ea = 81.9 kcal/mol, ΔE = 27.3 kcal/mol  (hydrogen shift)

---

O=C1CCC(C(F)(F)F)N1
* OC1=NC(C(F)(F)F)CC1, Ea = 51.6 kcal/mol, ΔE = 10.8 kcal/mol  ([1,3] hydrogen shift)
* OC1=CCC(C(F)(F)F)N1, Ea = 78.4 kcal/mol, ΔE = 26.6 kcal/mol  ([1,3] hydrogen shift)
* F.O=C1CCC(=C(F)F)N1, Ea = 82.1 kcal/mol, ΔE = 31.8 kcal/mol  (loss of hydrogen fluoride)
* NC(CC=C=O)C(F)(F)F, Ea = 85.0 kcal/mol, ΔE = 34.7 kcal/mol
* N[C@H]([C@@H]1CC1=O)C(F)(F)F, Ea = 94.6 kcal/mol, ΔE = 54.8 kcal/mol
* N=C(CCC=O)C(F)(F)F, Ea = 98.0 kcal/mol, ΔE = 32.5 kcal/mol
* CCC(N=C=O)C(F)(F)F, Ea = 103.0 kcal/mol, ΔE = 13.0 kcal/mol
* O=C1CCC(F)(F)C(F)N1, Ea = 106.8 kcal/mol, ΔE = 5.6 kcal/mol
* CCC(=O)/N=C/C(F)(F)F, Ea = 119.8 kcal/mol, ΔE = 31.3 kcal/mol

---

C#CC1CCC(=O)N1
* C#CC1CCC(O)=N1, Ea = 51.9 kcal/mol, ΔE = 11.5 kcal/mol  ([1,3] hydrogen shift)
* N=C1CCC=C=CO1, Ea = 67.2 kcal/mol, ΔE = 31.2 kcal/mol  ([3,3] sigmatropic shift)
* C#CC1CC=C(O)N1, Ea = 78.2 kcal/mol, ΔE = 26.4 kcal/mol  ([1,3] hydrogen shift)
* C=C1C2CCC(=O)N12, Ea = 84.0 kcal/mol, ΔE = 15.4 kcal/mol
* C#CC(=O)CCC=N, Ea = 84.8 kcal/mol, ΔE = 28.1 kcal/mol
* C#C[C@H](N)[C@H]1CC1=O, Ea = 91.7 kcal/mol, ΔE = 54.9 kcal/mol

---

O=C1CCC(CO)N1
* OCC1CCC(O)=N1, Ea = 50.8 kcal/mol, ΔE = 10.1 kcal/mol  ([1,3] hydrogen shift)
* O[C@]12CC[C@H](CO1)N2, Ea = 54.1 kcal/mol, ΔE = 17.7 kcal/mol
* NC1CCC(=O)OC1, Ea = 55.3 kcal/mol, ΔE = 6.9 kcal/mol
* OCC1CC=C(O)N1, Ea = 77.3 kcal/mol, ΔE = 26.1 kcal/mol  ([1,3] hydrogen shift)
* C=C1CCC(=O)N1.O, Ea = 77.7 kcal/mol, ΔE = 7.1 kcal/mol  (loss of water)
* NC(CO)CC=C=O, Ea = 84.3 kcal/mol, ΔE = 35.9 kcal/mol
* NC(=O)CC/C=C/O, Ea = 88.0 kcal/mol, ΔE = 11.2 kcal/mol
* C=O.O=C1CCCN1, Ea = 96.8 kcal/mol, ΔE = 21.7 kcal/mol  (loss of formaldehyde)
* CCC(CO)N=C=O, Ea = 98.8 kcal/mol, ΔE = 11.1 kcal/mol
* O=C1CCCC(O)N1, Ea = 104.3 kcal/mol, ΔE = -5.5 kcal/mol

---

O=C1CCC(c2ccccc2)N1
* OC1=NC(c2ccccc2)CC1, Ea = 53.6 kcal/mol, ΔE = 12.1 kcal/mol  ([1,3] hydrogen shift)
* N=C(CCC=O)c1ccccc1, Ea = 87.4 kcal/mol, ΔE = 26.9 kcal/mol
* CCC(N=C=O)c1ccccc1, Ea = 102.3 kcal/mol, ΔE = 12.2 kcal/mol

---

N#CC1CCC(=O)N1
* N#CC1CCC(O)=N1, Ea = 51.4 kcal/mol, ΔE = 9.9 kcal/mol  ([1,3] hydrogen shift)
* O=C1CCC=N1.[C-]#[NH+], Ea = 62.2 kcal/mol, ΔE = 45.9 kcal/mol
* N#CC1CC=C(O)N1, Ea = 78.3 kcal/mol, ΔE = 25.2 kcal/mol  ([1,3] hydrogen shift)
* N#CC(N)CC=C=O, Ea = 84.5 kcal/mol, ΔE = 33.6 kcal/mol
* N#CC(=N)CCC=O, Ea = 94.4 kcal/mol, ΔE = 27.8 kcal/mol
* CCC(C#N)N=C=O, Ea = 103.1 kcal/mol, ΔE = 12.5 kcal/mol
* CCC(=O)/N=C\C#N, Ea = 118.5 kcal/mol, ΔE = 27.5 kcal/mol
* CCC(=O)/N=C/C#N, Ea = 119.0 kcal/mol, ΔE = 26.9 kcal/mol

---

O=C1CCC(Cc2ccccc2)N1
* CCC(Cc1ccccc1)N=C=O, Ea = 103.0 kcal/mol, ΔE = 11.7 kcal/mol
* CCC(=O)/N=C/Cc1ccccc1, Ea = 112.2 kcal/mol, ΔE = 23.2 kcal/mol